Easiest reactions found, calculated (electronic energies, gas phase; from a machine-learned potential)

{"reactant": "CN([SiH3])C1CC([O-])=C=CC#[N+]1", "reactions_kcal_mol": [{"product": "C#CC(=O)CC1N=C[SiH2]N1C", "barrier": 48.8, "reaction_energy": -38.6, "error": 2.2}]}